Addition: 10 computed examples (electronic energies, gas phase; relative to separate molecules; closed-shell steps only; ±0.8 kcal/mol)

(reaction energy, barrier; kcal/mol)
- CC1=CCC1C.FCC#CCl → C[C@H]1CC[C@@]1(C)C(Cl)=C=CF: -35, 31
- OC1=C[C@H]2O[C@@H]12.O[C@@H]1[C@@H]2C[C@@]21Br → O[C@@]1(O[C@@H]2[C@@H]3C[C@@]32Br)C[C@H]2O[C@H]21: -41, 27
- BrC1N=NCO1.SN=C1CCC1 → SN(C1=CCC1)N1COC(Br)N1: +15, 41
- N#CC1=C[SiH2]1.O[C@H]1[C@H]2CS[C@@H]12 → N=C(O[C@H]1[C@H]2CS[C@H]21)C1=C[SiH2]1: -10, 54
- CC1CCBO1.O=C=CSC=S → C[C@H]1OBC[C@@H]1C(=O)CSC=S: -29, 62
- CC1=NC1(O)S.N=c1oocc1Br → C[C@]1(/N=c2\oocc2Br)N[C@]1(O)S: -22, 35
- C/C=C(\C)OCl.CC(=N)C(C)=O → C=C(OC(C)(CC)OCl)C(C)=N: -8, 41
- CC1=CCC1C.FCC#CCl → C[C@H]1[C@H](C(Cl)=C=CF)C[C@H]1C: -35, 27
- CC1=C(N)OC1.NCC(F)C=O → C[C@]1(NC[C@H](F)C=O)CO[C@@H]1N: -23, 57
- C=CC(O)(Cl)Br.C=CNP1=CN=NC=1 → OC(Cl)(Br)CCC/C=N\p1cnnc1: -25, 38